Easiest reactions found, calculated (gas phase, electronic energies; reactants and products apart; from a machine-learned potential, ±0.03 eV)

reactant: C=CC(C)OP.CNC#CCF
product: C=C[C@H](C)OP[C@H]([C]NC)CF
barrier: 1.35 eV
reaction energy: -0.66 eV

reactant: C=CC(C)OP.CNC#CCF
product: CNC(=C=CF)[C@H](C)[C@H](C)OP
barrier: 1.75 eV
reaction energy: -1.35 eV

reactant: C=CC(C)OP.CNC#CCF
product: CC1=C(CF)[C@H]([C@@H](C)OP)CN1
barrier: 3.32 eV
reaction energy: -2.80 eV

reactant: CC(Cl)(C(=O)F)C(O)=S
product: CC(Cl)(C(=O)F)C(=O)S
barrier: 1.34 eV
reaction energy: -0.15 eV

reactant: CC(Cl)(C(=O)F)C(O)=S
product: C/C(Cl)=C(/O)F.O=C=S
barrier: 1.57 eV
reaction energy: +0.23 eV

reactant: CC(Cl)(C(=O)F)C(O)=S
product: CC(Cl)=C=O.F.O=C=S
barrier: 1.79 eV
reaction energy: +0.90 eV

reactant: CC(Cl)(C(=O)F)C(O)=S
product: C[C@]1(Cl)C(=O)S[C@]1(O)F
barrier: 1.97 eV
reaction energy: +0.19 eV

reactant: CC(Cl)(C(=O)F)C(O)=S
product: C[C@]1(Cl)C(=S)O[C@]1(O)F
barrier: 2.13 eV
reaction energy: +0.59 eV